Computed reactions, easiest found (gas phase, electronic energies; products apart; closed-shell steps only)

reaction, reaction energy, barrier (kJ/mol)
C=C1CC=C=C(C)O1 -> CC#CC1CC(=O)C1 | -92 ± 1 | 127 ± 1
C=C1CC=C=C(C)O1 -> C=C=C=CCC(C)=O | -63 ± 1 | 302 ± 9
C=C(C)/C(N)=C\F -> CC1=C(N)C(F)C1 | -3 ± 2 | 190 ± 2
C=C(C)/C(N)=C\F -> C=C(C)C(=N)CF | -19 ± 2 | 248 ± 2
C=C(C)/C(N)=C\F -> C=C1CC1(N)CF | 85 ± 2 | 291 ± 9
C=C(C)/C(N)=C\F -> CC1(CF)C=C1N | 112 ± 2 | 344 ± 2
C[Si](C)(C)C1=NOCC1 -> C=C=N[Si](C)(C)C.C=O | -18 ± 3 | 146 ± 3
C[Si](C)(C)C1=NOCC1 -> C[Si](C)(C)C(=N)CC=O | -80 ± 3 | 219 ± 9
C[Si](C)(C)C1=NOCC1 -> C/C=C(\N=O)[Si](C)(C)C | 116 ± 3 | 333 ± 3
C[Si](C)(C)C1=NOCC1 -> C=CC(N=O)[Si](C)(C)C | 115 ± 3 | 345 ± 3
C[Si@@H]1CSC[C@H](F)C1 -> C=CCSC[SiH](C)F | -88 ± 2 | 175 ± 2
C[Si@@H]1CSC[C@H](F)C1 -> C[SiH]1C=CCSC1.F | 69 ± 2 | 251 ± 2
C[Si@@H]1CSC[C@H](F)C1 -> C[SiH]1CC=CSC1.F | 62 ± 2 | 252 ± 2
C[Si@@H]1CSC[C@H](F)C1 -> C[Si]1(C)CC(F)CS1 | -104 ± 2 | 298 ± 2
C[Si@@H]1CSC[C@H](F)C1 -> C[C@H](F)C[Si@@]1(C)CS1 | -9 ± 2 | 369 ± 2
C=CC(=C\C(O)[SiH3])/N=N/CS -> O/C=C/C(=C\C[SiH3])/N=N/CS | -42 ± 3 | 96 ± 3
C=CC(=C\C(O)[SiH3])/N=N/CS -> C=CC(=C\C(O)[SiH3])/N=[NH+]/C[S-] | 91 ± 3 | 145 ± 3
C=CC(=C\C(O)[SiH3])/N=N/CS -> C=C/C(CC(O)[SiH3])=N/N1CS1 | 24 ± 3 | 177 ± 3
C=CC(=C\C(O)[SiH3])/N=N/CS -> C/C=C(/N=N/CS)[C@@H]1[SiH2][C@H]1O | 19 ± 3 | 188 ± 3
C=CC(=C\C(O)[SiH3])/N=N/CS -> C=C/C(=N/N=C)[C@@H](S)[C@H](O)[SiH3] | -43 ± 3 | 216 ± 9
C=CC(=C\C(O)[SiH3])/N=N/CS -> C=CC(/C=C(\O)[SiH3])=N/NCS | -58 ± 3 | 227 ± 3
C=CC(=C\C(O)[SiH3])/N=N/CS -> C[C@@H]1O[C@@H]([SiH3])C=C1/N=N/CS | -46 ± 3 | 236 ± 3
C=CC(=C\C(O)[SiH3])/N=N/CS -> [SiH3]C1CC(/N=N/CS)=CCO1 | -63 ± 3 | 288 ± 9
CCOC(=N)C(C)OC -> C=C.COC(C)C(N)=O | 25 ± 3 | 247 ± 3
CCOC(=N)C(C)OC -> C/C=C(/N)OCC.C=O | 109 ± 3 | 265 ± 3
CCOC(=N)C(C)OC -> CCO.COC(C)C#N | 66 ± 3 | 282 ± 3
CCOC(=N)C(C)OC -> CCO.COC(C)=C=N | 185 ± 3 | 376 ± 3
CC=C=C(O)C=S -> C/C=C1\C(=O)C1S | 67 ± 2 | 139 ± 2
CC=C=C(O)C=S -> C=CC1=C(O)C1S | 102 ± 2 | 215 ± 3
CC=C=C(O)C=S -> O/C(=C/S)C1=CC1 | 108 ± 2 | 267 ± 2
CC=C=C(O)C=S -> CCC1=C([O-])C=[S+]1 | 116 ± 9 | 296 ± 2
FCSN=S -> FC[N+](=S)[S-] | -9 ± 8 | 248 ± 9
FCSN=S -> C=S(F)#[N+][S-] | 164 ± 8 | 281 ± 9
FCSN=S -> C=S.FN=S | 223 ± 8 | 295 ± 9